Calculated reaction path (electronic energies, gas phase; ±0.02 eV)

BrCC1CC1.[C-]#N → N#CCC1CC1.[Br-] (substitution at carbon)

Start (Å)
C 1.17 0.80 0.13
Br 2.81 0.27 1.10
C -0.04 0.46 0.93
C -1.34 0.29 0.18
C -0.66 -0.90 0.78
H 1.29 1.87 -0.02
H 1.19 0.27 -0.82
H -0.10 0.92 1.91
H -2.24 0.67 0.66
H -1.30 0.36 -0.90
H -0.19 -1.57 0.08
H -1.08 -1.35 1.67
C 0.30 -1.47 -2.64
N -0.01 -0.34 -2.77

Saddle point (Å), 0.58 eV above the start
C 1.10 0.42 -0.20
Br 2.84 -0.69 1.00
C -0.05 0.14 0.68
C -1.35 -0.33 0.09
C -0.50 -1.29 0.86
H 1.66 1.33 -0.11
H 1.27 -0.19 -1.06
H -0.11 0.77 1.56
H -2.25 0.04 0.55
H -1.38 -0.40 -0.98
H 0.07 -2.03 0.31
H -0.80 -1.59 1.85
C -0.04 1.75 -1.75
N -0.68 2.35 -2.53

Product (Å), -1.83 eV from the start
C 0.76 0.92 -0.27
Br 2.28 -2.27 -0.99
C -0.44 0.43 0.51
C -1.21 -0.75 0.00
C -0.35 -0.89 1.23
H 1.49 1.40 0.38
H 1.27 0.06 -0.74
H -1.01 1.21 1.00
H -2.29 -0.74 0.12
H -0.83 -1.23 -0.88
H 0.56 -1.46 1.09
H -0.83 -0.96 2.19
C 0.36 1.88 -1.29
N 0.02 2.67 -2.08

Bond lengths, start to saddle to product (Å; atoms in order): C1-Br2 1.98, 2.38, 3.60; C1-C13 3.68, 2.34, 1.46


N=C1C=NCO1 → C=NC1NC1=O ([3,3] sigmatropic shift)

Start (Å)
N -0.39 0.13 2.10
C -0.17 0.03 0.86
C -0.21 1.00 -0.26
N 0.08 0.47 -1.38
C 0.35 -0.92 -1.11
O 0.18 -1.15 0.29
H -0.64 1.09 2.32
H -0.46 2.04 -0.15
H 1.37 -1.17 -1.39
H -0.35 -1.55 -1.66

Saddle point (Å), 2.38 eV above the start
N 0.18 0.46 2.14
C -0.39 -0.35 1.27
C -0.61 0.54 0.03
N -0.24 0.10 -1.10
C 0.57 -0.55 -1.82
O -0.49 -1.56 1.20
H -0.13 1.42 2.05
H -0.97 1.55 0.11
H 1.63 -0.57 -1.57
H 0.20 -1.06 -2.69

Product (Å), 1.51 eV from the start
N 0.34 0.19 1.12
C -0.72 -0.68 1.14
C -0.74 0.32 0.06
N -0.42 0.06 -1.30
C 0.80 -0.08 -1.62
O -1.21 -1.56 1.77
H 0.50 0.88 1.83
H -1.45 1.12 0.17
H 1.61 -0.01 -0.89
H 1.04 -0.27 -2.66

Changing bonds at start, saddle and product (Å; atoms numbered as listed): C5-O6 1.43, 3.35, 4.21; N1-C3 2.52, 2.25, 1.52


CS(=O)CBr.[CH2-]C#N → C/S([O-])=C\Br.CC#N (hydrogen transfer between molecules)

Start (Å)
C 0.62 -1.50 -0.55
Br 2.53 -1.40 -0.22
S 0.25 -0.67 -2.11
C 0.21 1.00 -1.46
O -1.15 -1.06 -2.44
H 0.11 -1.04 0.32
H 0.38 -2.55 -0.70
H 1.18 1.23 -1.03
H -0.56 1.09 -0.69
H 0.00 1.65 -2.30
C -0.53 -0.06 2.16
C -0.73 1.27 1.79
N -0.88 2.36 1.37
H 0.31 -0.22 2.84
H -1.43 -0.60 2.45

Saddle point (Å), 0.29 eV above the start
C 0.54 -1.39 -0.46
Br 2.49 -1.28 -0.16
S 0.22 -0.67 -2.07
C 0.24 1.05 -1.54
O -1.21 -1.01 -2.36
H -0.01 -0.79 0.68
H 0.35 -2.46 -0.60
H 1.21 1.27 -1.10
H -0.56 1.21 -0.82
H 0.07 1.66 -2.43
C -0.44 -0.26 1.94
C -0.72 1.14 1.83
N -0.92 2.27 1.63
H 0.37 -0.44 2.65
H -1.33 -0.81 2.22

Product (Å), -0.14 eV from the start
C 0.27 -1.58 -0.66
Br 2.25 -1.39 -0.19
S 0.16 -0.89 -2.31
C 0.09 0.84 -1.81
O -1.22 -1.23 -2.77
H -0.25 -0.41 1.18
H 0.23 -2.66 -0.88
H 1.01 1.10 -1.29
H -0.78 0.94 -1.16
H -0.03 1.44 -2.71
C -0.20 0.00 2.20
C -0.43 1.44 2.20
N -0.62 2.58 2.22
H 0.79 -0.21 2.59
H -0.95 -0.48 2.81

Changing bonds at start, saddle and product (Å; atoms numbered as listed): C1-H6 1.11, 1.40, 2.23; H6-C11 2.18, 1.44, 1.10